Easiest reactions found, calculated (gas phase, electronic energies; products apart; closed-shell steps only; ±0.7 kcal/mol)

C=C(C)[C@@H]1CNC[C@@]1(C)O
1. C=C(C)C(CNC)C(C)=O; barrier 84 kcal/mol, energy change 2 kcal/mol
2. C=C(C)CCNCC(C)=O; barrier 86 kcal/mol, energy change 2 kcal/mol
3. C.C=C(C)C1CNCC1=O; barrier 87 kcal/mol, energy change 7 kcal/mol  (loss of methane)